Isomers by computed energy, kcal/mol (electronic energies, gas phase; best shapes found; from a machine-learned potential)

| isomer | energy |
|---|---|
| CCC(C=S)=C(C)C | 0.0 |
| C=C(C)/C(=C\S)CC | 4.5 ± 0.6 |
| C=C(C)C(C=S)CC | 6.3 ± 0.6 |
| CCC1=C(C)CC1S | 9.2 ± 0.6 |
| CC[C@]1(C=S)C[C@@H]1C | 9.4 ± 0.6 |

---

| isomer | energy |
|---|---|
| C[C@H]1C[C@@]12[C@@H](C)[C@H]2C=S | 0.0 |
| CC1=C(C(C)CC=S)C1 | 11.2 ± 0.6 |
| CC1=C(C(C)/C=C/S)C1 | 12.7 ± 0.6 |
| CC1=C[C@]12[C@@H](C)[C@@H]2CS | 27.2 ± 0.6 |

---

| isomer | energy |
|---|---|
| N=CC1(C(N)N)CS1 | 0.0 |
| NC(N)C1=CNSC1 | 2.0 ± 0.6 |
| N[C@H]1N[C@]12CNSC2 | 14.4 ± 0.6 |

---

| isomer | energy |
|---|---|
| C/C(C/C=C\NCC=O)=N/O | 0.0 |
| C/C(C/C=C/NCC=O)=N/O | 0.5 ± 0.8 |
| C=COC(C=N)C/C(C)=N\O | 9.7 ± 0.8 |

---

| isomer | energy |
|---|---|
| BC(=C)C(C)CC | 0.0 |
| B[C@]1(C)C[C@H]1CC | 5.0 ± 0.5 |
| B[C@]1(C)CC[C@H]1C | 7.8 ± 0.5 |

---

| isomer | energy |
|---|---|
| C=C(C)C(=C=O)CC | 0.0 |
| C=C(C)C#COCC | 39.2 ± 0.3 |
| CC(C)=C=C1OC1C | 42.4 ± 0.3 |